Calculated relative energies of isomers, kJ/mol (gas phase, electronic energies; best shapes found; ±3 kJ/mol)

| isomer | energy |
|---|---|
| C=CCN(CC)/N=C/C | 0 |
| C/C=N/N(CC)C1CC1 | 11 |
| C/C=N/[NH+](CC)C1[CH-]C1 | 301 |